Calculated reaction path (gas phase, no zero-point energy; ±1.4 kcal/mol)

C=C1NPC[C@@]12C[C@@H]2F → FC1CCC2=C1CPN2 ([1,3] shift of a group)

18
reactant, positions in Å
C 2.06 -0.49 -0.56
C 0.87 -0.64 0.03
N 0.42 -1.80 0.66
P -1.21 -1.83 1.17
C -1.19 0.01 1.22
C -0.20 0.39 0.14
C 0.06 1.83 -0.22
C -0.72 0.97 -1.15
F -2.07 1.21 -1.24
H 2.36 0.46 -0.97
H 2.76 -1.31 -0.63
H 1.01 -2.62 0.65
H -1.89 -1.90 -0.08
H -2.18 0.42 1.05
H -0.83 0.33 2.20
H 1.05 2.13 -0.50
H -0.52 2.56 0.34
H -0.30 0.64 -2.08

18
transition state, 52 kcal/mol above the reactant
C 1.72 -0.50 -0.86
C 0.61 -0.75 -0.07
N 0.50 -1.85 0.81
P -1.14 -2.21 1.17
C -1.58 -0.43 0.91
C -0.50 0.08 0.01
C 0.77 2.16 -0.24
C -0.49 1.45 -0.59
F -1.56 2.19 -0.02
H 1.68 0.25 -1.64
H 2.62 -1.08 -0.75
H 1.13 -2.62 0.64
H -1.60 -2.60 -0.12
H -2.58 -0.33 0.49
H -1.58 0.11 1.86
H 1.34 1.82 0.62
H 0.86 3.20 -0.53
H -0.71 1.46 -1.66

18
product, -24 kcal/mol relative to the reactant
C 1.66 0.21 -0.28
C 0.46 -0.59 0.11
N 0.38 -1.89 0.59
P -1.28 -2.39 0.66
C -1.84 -0.62 0.74
C -0.68 0.11 0.13
C 1.00 1.52 -0.77
C -0.42 1.54 -0.18
F -0.43 2.31 1.01
H 2.26 -0.27 -1.05
H 2.30 0.37 0.59
H 1.10 -2.55 0.36
H -1.54 -2.49 -0.74
H -2.79 -0.52 0.21
H -2.01 -0.32 1.78
H 1.55 2.41 -0.47
H 0.92 1.51 -1.85
H -1.14 2.02 -0.83

Bond lengths, start to saddle to product (Å; atoms in order): C6-C7 1.51, 2.45, 2.37; C1-C7 3.09, 2.89, 1.54